Calculated reaction path (electronic energies, gas phase; from a machine-learned potential, ±0.02 eV)

C#CC(F)(Br)CC → CCC(F)=C=CBr ([1,3] shift of a group)

Start (Å)
C 2.72 0.09 -1.24
C 1.71 0.36 -0.66
C 0.45 0.63 0.02
F 0.69 0.93 1.33
Br -0.33 2.24 -0.79
C -0.52 -0.54 -0.06
C -1.84 -0.31 0.65
H 3.63 -0.14 -1.76
H -0.66 -0.77 -1.12
H 0.02 -1.38 0.39
H -2.43 -1.22 0.63
H -1.67 -0.03 1.69
H -2.41 0.48 0.17

Saddle point (Å), 2.00 eV above the start
C 2.28 0.58 -1.39
C 1.89 -0.01 -0.38
C 0.72 0.06 0.36
F 0.77 0.68 1.51
Br 0.09 2.05 -1.42
C -0.46 -0.81 0.16
C -1.77 -0.19 0.61
H 2.86 0.92 -2.22
H -0.48 -1.09 -0.89
H -0.24 -1.71 0.74
H -2.58 -0.92 0.49
H -1.73 0.09 1.66
H -1.99 0.69 0.02

Product (Å), -0.03 eV from the start
C 1.71 1.34 -1.66
C 1.21 0.72 -0.64
C 0.65 0.08 0.35
F 0.97 0.40 1.63
Br 0.88 2.88 -2.40
C -0.37 -1.01 0.27
C -1.71 -0.57 0.85
H 2.61 1.06 -2.18
H -0.47 -1.31 -0.77
H 0.02 -1.87 0.83
H -2.42 -1.40 0.83
H -1.60 -0.23 1.87
H -2.13 0.25 0.26

Bond lengths, start to saddle to product (Å; atoms in order): C3-Br5 1.96, 2.73, 3.94; C1-Br5 3.77, 2.64, 1.90